Computed reactions, easiest found (electronic energies, gas phase; relative to separate molecules; products apart, ions in contact; closed-shell steps only; machine-learned potential)

C[C@@H]1CCC[C@](O)(F)[C@@H](C)C1
* C[C@@H]1CCCC(=O)[C@@H](C)C1.F, activation energy 1.70 ± 0.03 eV, ΔE 0.31 ± 0.03 eV
* CCCC(C)CCCC(=O)F, activation energy 3.70 ± 0.03 eV, ΔE -0.04 ± 0.03 eV
* CCC[C@@H](C)C[C@H](C)C(=O)F, activation energy 3.74 ± 0.03 eV, ΔE -0.04 ± 0.03 eV

CSN(N)SO.O=C(O)CCF
* CSN(N)SOC(O)(O)CCF, activation energy 1.89 ± 0.04 eV, ΔE -0.15 ± 0.04 eV
* CSN(NC(O)(O)CCF)SO, activation energy 2.07 ± 0.04 eV, ΔE -0.08 ± 0.04 eV

C[C@@H]1C[C@@](C)(F)N1N
* C[C@H](C[C@@H](C)F)N=N, activation energy 2.33 ± 0.09 eV, ΔE -0.07 ± 0.02 eV

C#CC1=C(C)N1.CN(N)C[SiH3]
* C=C=C1NC1(C)[SiH2]CN(C)N, activation energy 1.76 ± 0.03 eV, ΔE -2.33 ± 0.03 eV

CC(Cl)(Cl)[Si]1(C)CC1
* C[C@@]1(Cl)CC[Si@@]1(C)Cl, activation energy 1.40 ± 0.03 eV, ΔE -2.29 ± 0.02 eV
* C=C(Cl)[Si]1(C)CC1.Cl, activation energy 2.40 ± 0.03 eV, ΔE 0.71 ± 0.02 eV
* C=C[SiH](C)C(C)(Cl)Cl, activation energy 2.75 ± 0.03 eV, ΔE -0.39 ± 0.02 eV
* CC[Si]1(C)CC1(Cl)Cl, activation energy 3.29 ± 0.03 eV, ΔE 0.05 ± 0.02 eV
* C=[Si](CC)C(C)(Cl)Cl, activation energy 3.32 ± 0.02 eV, ΔE 0.60 ± 0.02 eV
* C=[Si]1CC1.CC(Cl)Cl, activation energy 4.40 ± 0.03 eV, ΔE 2.62 ± 0.02 eV

C/C=C/C(N)C=N
* C[C@@H]1C[C@@]1(N)C=N, activation energy 2.74 ± 0.02 eV, ΔE 0.17 ± 0.02 eV
* C/C=C/C(N)=C\N, activation energy 2.99 ± 0.02 eV, ΔE -0.14 ± 0.02 eV
* CC[C@@H]1N[C@H]1C=N, activation energy 3.46 ± 0.02 eV, ΔE 0.31 ± 0.02 eV
* CC[C@@H]1N[C@@H]1C=N, activation energy 3.54 ± 0.02 eV, ΔE 0.39 ± 0.02 eV
* C[C@@H]1C[C@H](N)C=N1, activation energy 3.71 ± 0.02 eV, ΔE -0.66 ± 0.02 eV

C[C@@H]1[C@H](N)N[C@@H](F)CCN1C
* C[C@@H]1[C@H](N)N=CCCN1C.F, activation energy 1.71 ± 0.03 eV, ΔE 0.56 ± 0.03 eV
* C[C@H](C=N)N(C)CC[C@@H](N)F, activation energy 2.69 ± 0.03 eV, ΔE 0.33 ± 0.03 eV
* C[C-]1[C@H](N)[NH2+][C@@H](F)CCN1C, activation energy 3.45 ± 0.03 eV, ΔE 3.13 ± 0.03 eV

CO/C=C(\Br)C(C)O
* CC=O.CO/C=C\Br, activation energy 3.25 ± 0.03 eV, ΔE 0.71 ± 0.02 eV
* C.CO/C=C(\Br)C=O, activation energy 3.76 ± 0.02 eV, ΔE 0.38 ± 0.02 eV

NCCC(O)C(=O)CBr
* O[C@@H]1CCN[C@@]1(O)CBr, activation energy 1.03 ± 0.03 eV, ΔE -0.38 ± 0.03 eV
* N=CC[C@@H](O)[C@H](O)CBr, activation energy 1.83 ± 0.03 eV, ΔE 0.17 ± 0.03 eV
* NCC[C@@H]1O[C@]1(O)CBr, activation energy 2.40 ± 0.03 eV, ΔE 0.73 ± 0.03 eV
* C=CC(O)C(=O)CBr.N, activation energy 2.86 ± 0.03 eV, ΔE 0.69 ± 0.03 eV
* NCCC(O)/C(O)=C\Br, activation energy 3.06 ± 0.03 eV, ΔE 0.23 ± 0.03 eV
* NCC/C(O)=C(\O)CBr, activation energy 3.21 ± 0.03 eV, ΔE 0.09 ± 0.03 eV
* NC/C=C/C(=O)CBr.O, activation energy 3.25 ± 0.03 eV, ΔE 0.55 ± 0.03 eV

C/C=N\C#CBr.C/N=C(/C)BO
* C=N[C@@](C)(BO)[C@@H](C)NC#CBr, activation energy 1.35 ± 0.04 eV, ΔE -0.71 ± 0.04 eV
* C/C=N\C(=C/Br)OB/C(C)=N\C, activation energy 1.44 ± 0.04 eV, ΔE -1.52 ± 0.04 eV

CC(=C=N)NN.N=C1CNSC1
* C[C@@](C#N)(NN)[C@]1(N)CNSC1, activation energy 0.47 ± 0.04 eV, ΔE -2.05 ± 0.04 eV

C=C([C@H](Br)NC)[C@@H](C)F
* C=C(/C=[NH+]/C)C(C)F.[Br-], activation energy 0.74 ± 0.03 eV, ΔE 0.14 ± 0.03 eV